Isomers, calculated energies in kcal/mol (gas phase, electronic energies; best shapes found; machine-learned potential, ±0.6 kcal/mol)

N=C1OCC2CCCN12  0.0
N#CN1CCCC1CO  12.6
N#COCC1CCCN1  25.4
C=NC(CC)COC#N  37.1
N#COCC1C[CH-]C[NH2+]1  98.7

CC1=CBN(C)C(C=N)=N1  0.0
Bc1c(C)nc(C=N)n1C  27.3
BC1(C)N=C(C=N)N=C1C  49.3
[BH2-]=C1C(C)=N/C(=C/N)[N+]1=C  60.1
[BH2-]=C1C(C)=NC(C=N)[N+]1=C  63.9

ClC1=NCCC1  0.0
C=C/C(Cl)=N\C  20.7
C=NC(=C)CCl  22.8
C=NC1(Cl)CC1  29.0
C=N[C@H]1C[C@H]1Cl  34.7
ClCN=C1CC1  40.1

CC[C@H]1S[C@](N)(CCl)[C@]1(N)F  0.0
CC[C@@H](S)[C@@](N)(F)C(=N)CCl  5.1
CCC(SC(=N)CCl)[C-]([NH3+])F  66.4